Loss of bromide, calculated reaction energy and barrier (electronic energies, gas phase; products in contact)

reaction energy, barrier in kcal/mol
[O-]CC(Br)c1ccc(C(F)(F)F)cc1>>FC(F)(F)c1ccc(C2CO2)cc1.[Br-]  -22.7 ± 1.0  1.0 ± 1.0
CC(=O)CC(Br)C[O-]>>CC(=O)/C=C/CO.[Br-]  -36.7 ± 0.6  9.9 ± 0.6
[O-]CC(Br)Cc1ccccc1>>OC/C=C\c1ccccc1.[Br-]  -38.5 ± 0.8  14.2 ± 0.8
NC(Br)C[O-]>>N=CCO.[Br-]  -40.6 ± 0.4  16.5 ± 0.3
C=CC(Br)C[O-]>>C=C=CCO.[Br-]  -19.2 ± 0.5  18.6 ± 0.4
CC(Br)C[O-]>>C=CCO.[Br-]  -27.1 ± 0.4  19.0 ± 0.4
[O-]CC(Br)C(F)F>>O=CCC(F)F.[Br-]  -48.5 ± 0.6  21.3 ± 0.5
[O-]C[C@@H](Br)[C@H]1CO1>>OC/C=C1/CO1.[Br-]  -26.2 ± 0.5  22.0 ± 0.5
CC(=O)NC(Br)C[O-]>>CC(=O)NCC=O.[Br-]  -47.2 ± 0.7  22.6 ± 0.6
CS(=O)(=O)C(Br)C[O-]>>CS(=O)(=O)CC=O.[Br-]  -47.3 ± 0.7  28.1 ± 0.6